Partners for NCN=C=S: lowest computed barriers found (gas phase, no zero-point energy; relative to separate molecules; closed-shell steps only; machine-learned potential, ±2 kJ/mol)

| partner | products | barrier (kJ/mol) | reaction energy (kJ/mol) |
|---|---|---|---|
| dimethylborane | CB(C)S/C=N/CN | 41 | -125 |
| formic acid | NCNC(=S)OC=O | 77 | -27 |
| hydrazine | NC/N=C(/S)NN | 127 | -12 |
| furan | NCN1C(=S)[C@H]2C=C[C@@H]1O2 | 138 | +15 |
| cyclopentadiene | N/C=N\C(=S)C1CC=CC1 | 154 | -86 |
| 1,3-butadiene | C=CCCC(=S)/N=C\N | 164 | -90 |
| silane | NCN([SiH3])C=S | 165 | -131 |
| isoprene | C=CC(C)(C)C(=S)/N=C/N | 165 | -80 |
| ethanol | CCO/C(S)=N\CN | 166 | +5 |
| phosphine | NC/N=C/SP | 255 | -44 |
| trimethylphosphine | CP(C)C/C(S)=N\CN | 324 | -3 |
| dimethylamine | CNC/C(S)=N\CN | 327 | -13 |